Lowest calculated barriers found (electronic energies, gas phase; relative to separate molecules; from a machine-learned potential, ±3 kJ/mol)

{
 "reactant": "CC(=O)CCC(=O)O.CS",
 "reactions_kj_mol": [
  {
   "product": "CSC(C)(O)CCC(=O)O",
   "reaction_energy": -46,
   "barrier": 163,
   "type": "addition"
  },
  {
   "product": "CSC(O)(O)CCC(C)=O",
   "reaction_energy": 6,
   "barrier": 173,
   "type": "addition"
  },
  {
   "product": "CSOC(C)CCC(=O)O",
   "reaction_energy": 34,
   "barrier": 377,
   "type": "addition"
  }
 ]
}